Calculated barriers (gas phase, electronic energies; relative to separate molecules; closed-shell steps only; from a machine-learned potential, ±0.8 kcal/mol)

reactant: CC(C)O[CH:2]=[S:3].C[CH2:1]SBr
product: CC(C)O[C@H:2]([C@H:1](C)SBr)[SH:3]
bonds: broken C1-H4; formed C1-C2, H4-S3
barrier: 69.8 kcal/mol

---

reactant: CN=[N+]=[N-:3].C[Si:2](C)(Cl)[CH2:1]CC(=O)O
product: C/N=N/[N:3]([CH2:1]CC(=O)O)[Si:2](C)(C)Cl
bonds: broken C1-Si2; formed C1-N3, Si2-N3
barrier: 48.4 kcal/mol

reactant: CN=[N+]=[N-:3].C[Si:1](Cl)(CCC(=O)O)[CH3:2]
product: C/N=N/[N:3]([Si:1](C)(Cl)CCC(=O)O)[CH3:2]
bonds: broken Si1-C2; formed Si1-N3, C2-N3
barrier: 52.3 kcal/mol

reactant: C[N:2]=[N+:3]=[N-].C[Si](C)(Cl)[CH2:1]CC(=O)O
product: C[Si](C)(Cl)[CH:1](CC(=O)O)[N+:3](=[N-])[NH:2]C
bonds: broken C1-H4; formed C1-N3, H4-N2
barrier: 68.3 kcal/mol

---

reactant: C[Si:1](C)(CC1CCC1)[Cl:2].[O+](=[CH2:3])[O-:4]
product: C[Si:1](C)(CC1CCC1)[O:4]O[CH2:3][Cl:2]
bonds: broken Si1-Cl2; formed Si1-O4, Cl2-C3
barrier: 8.4 kcal/mol

reactant: C[Si](C)(Cl)[CH2:1]C1CCC1.[O+](=[CH2:2])[O-:3]
product: C[Si](C)(Cl)[CH:1](C1CCC1)[CH2:2]O[OH:3]
bonds: broken C1-H4; formed C1-C2, H4-O3
barrier: 19.9 kcal/mol

reactant: C=[O+:3][O-:4].C[Si](C)(Cl)C[CH:1]1CC[CH2:2]1
product: C=[O:3].C[Si](C)(Cl)C[CH:1]1CC[CH2:2][O:4]1
bonds: broken C1-C2, O3-O4; formed C1-O4, C2-O4
barrier: 40.5 kcal/mol